Calculated relative energies of isomers, kcal/mol (gas phase, no zero-point energy; best shapes found)

isomer,energy
CC/C=C/NOC=N,0.0
C/C=C/C(C=N)NO,3.0 ± 0.6
C/C=C/[C@@H]1NO[C@H]1N,7.9 ± 0.6

isomer,energy
OC(=C\Cl)/C=C/S,0.0
O=C1C[C@@H](S)[C@H]1Cl,1.4 ± 0.5
O/C(=C\Cl)CC=S,3.3 ± 0.5
SC1C/C(=C/Cl)O1,16.5 ± 0.5
O[C@@]12C[C@@H](S1)[C@H]2Cl,24.6 ± 0.5

isomer,energy
OCC1=NCOC1Br,0.0
O=CC1(Br)COCN1,3.3 ± 0.6
OCC1OCN=C1Br,4.3 ± 0.6
C=NC(Br)(C=O)CO,10.9 ± 0.6

isomer,energy
C1=CB2CCN2O1,0.0
C=[N+]1CB1/C=C\[O-],3.3 ± 0.5
C=NC/B=C\C=O,11.0 ± 0.5
C=NCB=CC=O,11.0 ± 0.5
C1=C[B-]23C[N+]2(C3)O1,36.3 ± 0.5

isomer,energy
C=C(CCC=O)CC(=O)O,0.0
C=COCC(=C)CC(=O)O,18.1 ± 0.4
C=C1C=C(O)OC(C)OC1,22.6 ± 0.4
C=CO/C=C1/COC(O)C1,35.3 ± 0.4
C=C([CH-]/[O+]=C\C)CC(=O)O,53.7 ± 0.5

isomer,energy
OCCC1=NC=CCC1,0.0
OC/C=C1/CCC=CN1,3.1 ± 0.6
OCCC1CC=CC=N1,5.8 ± 0.6
O[C@@H]1C[C@@]12CCCC=N2,11.5 ± 0.6
OCC[C@@H]1N=C[C@@H]2C[C@@H]21,12.2 ± 0.6
C=C/C=N\C(=C)CCO,23.1 ± 0.6

isomer,energy
O=C1C(CCl)=COC1Cl,0.0
C=C(CCl)C(=O)C(=O)Cl,1.8 ± 0.6
O=C(Cl)C1=C(CCl)CO1,23.7 ± 0.6

isomer,energy
CN1CC(=O)CCP1C,0.0
CN1C=C(O)CCP1C,7.8 ± 0.6
CN1CC(O)=CCP1C,9.2 ± 0.6
CP1CCC2(O)CN1C2,18.3 ± 0.6
C=NP(C)CCC(=C)O,20.1 ± 0.6
C=CP(C)N(C)CC=O,24.9 ± 0.6
C=PCCC(=O)CNC,29.2 ± 0.6

isomer,energy
CC1CN=C1N,0.0
C=N/C(N)=C/C,4.1 ± 0.4
C=[NH+]/C([NH-])=C/C,37.4 ± 2.0

isomer,energy
C=C(/N=C/Cl)C(N)(N)N,0.0
C=C(C(=N)N)N(N)CCl,14.3 ± 0.6
C=C1N(CCl)NC1(N)N,25.2 ± 0.6
C[C-](C(=N)N)[N+](=N)CCl,26.8 ± 0.7
CC12N(CCl)N1C2(N)N,44.3 ± 0.7